Easiest reactions found, calculated (electronic energies, gas phase; reactants and products apart; closed-shell steps only; machine-learned potential)

{
 "reactant": "N=NC(O)=S.OC/C=C/CS",
 "reactions_kcal_mol": [
  {
   "product": "OCC1C(CS)[NH+]1/N=C(/O)[S-]",
   "reaction_energy": -15.3,
   "barrier": 12.4,
   "error": 0.8,
   "type": "[2+1] cycloaddition"
  },
  {
   "product": "N=NC(=O)SC(CS)CCO",
   "reaction_energy": -28.3,
   "barrier": 25.3,
   "error": 0.8,
   "type": "addition"
  },
  {
   "product": "N=NC(O)(S)SC/C=C/CO",
   "reaction_energy": -9.1,
   "barrier": 31.2,
   "error": 0.8,
   "type": "addition"
  }
 ]
}

---

{
 "reactant": "CN(C)C1=NCC1=O",
 "reactions_kcal_mol": [
  {
   "product": "C=NC(=C=O)N(C)C",
   "reaction_energy": 18.3,
   "barrier": 34.6,
   "error": 0.6,
   "type": "ring opening"
  },
  {
   "product": "C=C=O.CN(C)C#N",
   "reaction_energy": 12.4,
   "barrier": 47.8,
   "error": 0.7,
   "type": "retro-[2+2] cycloaddition"
  },
  {
   "product": "C/N=C1\\C(=O)CN1C",
   "reaction_energy": 1.4,
   "barrier": 83.1,
   "error": 0.6,
   "type": "[1,3] shift of a group"
  },
  {
   "product": "CN(C)C1=NC=C1O",
   "reaction_energy": 42.8,
   "barrier": 97.7,
   "error": 0.6,
   "type": "[1,3] hydrogen shift"
  }
 ]
}

---

{
 "reactant": "NC(O)SSS.O=CC(O)O",
 "reactions_kcal_mol": [
  {
   "product": "N[C@@H](O[C@H](O)C(O)O)SSS",
   "reaction_energy": -16.6,
   "barrier": 36.0,
   "error": 0.8,
   "type": "addition"
  },
  {
   "product": "N[C@@H](O)SSS[C@H](O)C(O)O",
   "reaction_energy": -19.8,
   "barrier": 37.3,
   "error": 0.8,
   "type": "addition"
  }
 ]
}

---

{
 "reactant": "CC=C1CC(C)(C)C1",
 "reactions_kcal_mol": [
  {
   "product": "C=C(C)C/C(C)=C\\C",
   "reaction_energy": -4.3,
   "barrier": 92.5,
   "error": 0.4
  },
  {
   "product": "C.C=C(C)C=C=CC",
   "reaction_energy": 24.6,
   "barrier": 109.0,
   "error": 2.0,
   "type": "loss of methane"
  }
 ]
}

---

{
 "reactant": "CN1[C@@H](N)[C@]2(C)OCN[C@H]12",
 "reactions_kcal_mol": [
  {
   "product": "CN[C@H]1NCO[C@@]1(C)C=N",
   "reaction_energy": -1.6,
   "barrier": 53.4,
   "error": 0.7
  },
  {
   "product": "CN[C@@H](N)[C@@]1(C)C=NCO1",
   "reaction_energy": -6.1,
   "barrier": 55.4,
   "error": 0.7
  }
 ]
}

---

{
 "reactant": "CC(COCS)NC(=O)F",
 "reactions_kcal_mol": [
  {
   "product": "C=S.CC(CO)NC(=O)F",
   "reaction_energy": 19.9,
   "barrier": 42.7,
   "error": 0.7
  },
  {
   "product": "CC(COCS)N=C=O.F",
   "reaction_energy": 16.2,
   "barrier": 46.2,
   "error": 0.7,
   "type": "loss of hydrogen fluoride"
  },
  {
   "product": "C/C=C\\OCS.N=C(O)F",
   "reaction_energy": 39.9,
   "barrier": 68.6,
   "error": 0.7
  },
  {
   "product": "C/C=C\\OCS.NC(=O)F",
   "reaction_energy": 21.6,
   "barrier": 82.0,
   "error": 0.7
  },
  {
   "product": "C=CCOCS.NC(=O)F",
   "reaction_energy": 24.0,
   "barrier": 83.4,
   "error": 0.7
  }
 ]
}

---

{
 "reactant": "CCC(C)(C)C(=O)C#CO",
 "reactions_kcal_mol": [
  {
   "product": "CCC(C)(C)C(O)=C=C=O",
   "reaction_energy": -18.2,
   "barrier": 34.0,
   "error": 0.4,
   "type": "[1,5] hydrogen shift"
  },
  {
   "product": "C=C(C)CC.O=C=C=CO",
   "reaction_energy": 10.8,
   "barrier": 49.7,
   "error": 0.5
  },
  {
   "product": "CC1(C)CCC([C]O)C1=O",
   "reaction_energy": 1.7,
   "barrier": 57.4,
   "error": 0.4
  },
  {
   "product": "CCC(C)(C)C#CC(=O)O",
   "reaction_energy": -25.0,
   "barrier": 60.4,
   "error": 0.4,
   "type": "[1,3] shift of a group"
  },
  {
   "product": "CCC(C)(C)C(=O)C=C=O",
   "reaction_energy": -35.7,
   "barrier": 61.1,
   "error": 0.4
  }
 ]
}

---

{
 "reactant": "N/C=C(/CSCN)C(N)ON",
 "reactions_kcal_mol": [
  {
   "product": "N=C/C(=C\\N)CSCN.[NH3+][O-]",
   "reaction_energy": 36.9,
   "barrier": 29.8,
   "error": 0.8
  },
  {
   "product": "C=C(CN)C(N)ON.NC=S",
   "reaction_energy": 12.5,
   "barrier": 45.6,
   "error": 0.8
  },
  {
   "product": "C=N.N/C=C(/CS)C(N)ON",
   "reaction_energy": 24.1,
   "barrier": 51.7,
   "error": 0.8
  },
  {
   "product": "N/C=C(\\CN)CSCN.N=O",
   "reaction_energy": 34.8,
   "barrier": 53.6,
   "error": 0.8
  },
  {
   "product": "NO[C@@H](N)[C@@H]1CSCN[C@H]1N",
   "reaction_energy": -7.8,
   "barrier": 63.4,
   "error": 0.9
  },
  {
   "product": "NC[C@@]1([C@H](N)ON)CSCN1",
   "reaction_energy": -7.5,
   "barrier": 78.2,
   "error": 0.8
  }
 ]
}

---

{
 "reactant": "COCC/C(O)=C1/CCOC1",
 "reactions_kcal_mol": [
  {
   "product": "COCCC(=O)C1CCOC1",
   "reaction_energy": -6.8,
   "barrier": 65.2,
   "error": 0.5,
   "type": "[1,3] hydrogen shift"
  },
  {
   "product": "C=C(CC=O)C(O)CCOC",
   "reaction_energy": 3.6,
   "barrier": 72.5,
   "error": 2.0
  },
  {
   "product": "C.O=CC/C(O)=C1/CCOC1",
   "reaction_energy": 0.9,
   "barrier": 91.1,
   "error": 2.0,
   "type": "loss of methane"
  }
 ]
}

---

{
 "reactant": "C=C(/N=C/C)NO",
 "reactions_kcal_mol": [
  {
   "product": "C/C=N/C(C)=[NH+]/[O-]",
   "reaction_energy": -8.1,
   "barrier": 28.9,
   "error": 0.5,
   "type": "[1,4] hydrogen shift"
  },
  {
   "product": "CC1CC(NO)=N1",
   "reaction_energy": 1.4,
   "barrier": 35.9,
   "error": 0.5,
   "type": "ring closure (ring of 4)"
  },
  {
   "product": "C=C([N-]CC)[NH+]=O",
   "reaction_energy": 39.6,
   "barrier": 45.9,
   "error": 0.6,
   "type": "[1,5] hydrogen shift"
  },
  {
   "product": "C/C=N/C(C)=N\\O",
   "reaction_energy": -14.5,
   "barrier": 54.7,
   "error": 0.5,
   "type": "[1,3] hydrogen shift"
  },
  {
   "product": "CC(O)/N=C1/CN1",
   "reaction_energy": -13.0,
   "barrier": 55.5,
   "error": 0.5
  },
  {
   "product": "C/C=N/C1(O)CN1",
   "reaction_energy": -24.9,
   "barrier": 57.6,
   "error": 2.1
  },
  {
   "product": "C=C1NOC(C)N1",
   "reaction_energy": -6.2,
   "barrier": 59.5,
   "error": 0.5
  },
  {
   "product": "C=C/N=C(\\C)NO",
   "reaction_energy": -6.7,
   "barrier": 61.9,
   "error": 0.5,
   "type": "[1,5] hydrogen shift"
  },
  {
   "product": "C=CNC(=C)NO",
   "reaction_energy": 4.7,
   "barrier": 69.5,
   "error": 0.5,
   "type": "[1,3] hydrogen shift"
  }
 ]
}

---

{
 "reactant": "C=C1CNC(O)=N1",
 "reactions_kcal_mol": [
  {
   "product": "C=C1CNC(=O)N1",
   "reaction_energy": -15.8,
   "barrier": 39.2,
   "error": 0.5,
   "type": "[1,3] hydrogen shift"
  },
  {
   "product": "N=C(O)N=C1CC1",
   "reaction_energy": 34.6,
   "barrier": 62.1,
   "error": 0.5,
   "type": "[1,5] shift of a group"
  },
  {
   "product": "C=C1CN=C([OH2+])[N-]1",
   "reaction_energy": 69.6,
   "barrier": 78.8,
   "error": 0.5,
   "type": "[1,3] hydrogen shift"
  },
  {
   "product": "CC1=NC(O)=NC1",
   "reaction_energy": -6.0,
   "barrier": 81.2,
   "error": 0.6,
   "type": "[1,5] hydrogen shift"
  },
  {
   "product": "C=C1CN=C(O)N1",
   "reaction_energy": 0.7,
   "barrier": 88.6,
   "error": 0.6
  }
 ]
}

---

{
 "reactant": "CC12CCN1N=C2CBr",
 "reactions_kcal_mol": [
  {
   "product": "CC1=NCC1.N#CCBr",
   "reaction_energy": -16.2,
   "barrier": 37.8,
   "error": 2.1,
   "type": "retro-[2+2] cycloaddition"
  },
  {
   "product": "C=C.CC1=NN=C1CBr",
   "reaction_energy": 39.4,
   "barrier": 61.1,
   "error": 0.7,
   "type": "retro-[2+2] cycloaddition"
  },
  {
   "product": "C=C[C@@]1(C)N=N[C@@H]1CBr",
   "reaction_energy": -4.1,
   "barrier": 63.9,
   "error": 0.7
  },
  {
   "product": "C=CN1NC(CBr)=C1C",
   "reaction_energy": 4.0,
   "barrier": 66.7,
   "error": 0.6
  }
 ]
}